Isomers by computed energy, kcal/mol (gas phase, no zero-point energy; best shapes found)

| isomer | energy |
|---|---|
| CP(C)NCC=O | 0.0 |
| CP(C)/N=C/CO | 7.3 ± 0.5 |
| CP(C)N/C=C/O | 8.6 ± 0.5 |
| C/P=[NH+]\[CH-]C(C)O | 26.2 ± 0.5 |

| isomer | energy |
|---|---|
| CC(CC=O)N(C)CN | 0.0 |
| CCC(C=O)N(C)CN | 1.3 ± 0.6 |
| CN(CN)C1CCOC1 | 3.9 ± 0.6 |
| C=C(CCO)N(C)CN | 5.9 ± 0.6 |
| C=CC(CO)N(C)CN | 12.8 ± 0.6 |

| isomer | energy |
|---|---|
| CC[C@@H]1O[C@](C)(OC)CC1=O | 0.0 |
| CC[C@@]1(O)C[C@@H](OC)CC1=O | 1.4 ± 0.5 |
| CCC(=O)C(=O)CC(C)OC | 8.0 ± 0.4 |
| CO[C@@H](C)C[C@@]1(O)CCC1=O | 19.5 ± 0.4 |

| isomer | energy |
|---|---|
| CCC(C)(C)OS | 0.0 |
| CC(C)(C)COS | 2.7 ± 0.5 |
| CCC(C)(C)[SH]=O | 3.3 ± 0.5 |

| isomer | energy |
|---|---|
| N=C=NSSC(=O)CC=O | 0.0 |
| N#CNOC1CC(=O)SS1 | 21.7 ± 0.7 |
| N#CN1O[C@@H]2C[C@@]1(O)SS2 | 34.5 ± 0.7 |

| isomer | energy |
|---|---|
| C/C(=C/OCC(N)=O)C(=N)Cl | 0.0 |
| C[C@@]12[C@@H]3OC[C@@](N)(O3)N1[C@H]2Cl | 22.9 ± 0.8 |
| CC1=COCC(N)=[N+]([O-])C1Cl | 44.7 ± 0.8 |
| CC1=COC[C@@]2(N)ON2[C@H]1Cl | 56.9 ± 0.8 |
| C/C1=C/OCC(=[NH2+])O[N-]C1Cl | 83.2 ± 0.8 |

| isomer | energy |
|---|---|
| CC1(N(C=O)C=O)N=CNO1 | 0.0 |
| C/C(=N\C=N/O)N(C=O)C=O | 3.7 ± 0.8 |
| C/C(=N\C=[NH+]/[O-])N(C=O)C=O | 13.8 ± 0.8 |
| C[C@@]12ON=CN1[C@H](O)N2C=O | 14.2 ± 0.8 |

| isomer | energy |
|---|---|
| O=C(O)CNCO | 0.0 |
| O=C(O)CCNO | 29.1 ± 0.5 |
| OC1(O)CCNO1 | 35.8 ± 0.5 |
| ONCC=C(O)O | 54.9 ± 0.5 |

| isomer | energy |
|---|---|
| CC[Si]1(OC)OCCC1=C=O | 0.0 |
| CC[Si@@H](OC)[C@@H]1C=COC1=O | 25.2 ± 0.8 |
| CC[Si@@H](OC)[C@H]1C=COC1=O | 25.6 ± 0.8 |
| CO[Si@@H]1CCC(=O)[C@@H]1CC=O | 27.2 ± 0.8 |
| CC[SiH](OC)C(=C=O)CC=O | 39.1 ± 0.8 |
| CC/[Si](OC)=C1/CCOC1=O | 41.0 ± 0.8 |
| CC[SiH](OC)C(=C=O)/C=C/O | 46.7 ± 0.8 |
| CC/[Si](OC)=C1/CC(O)C1=O | 71.5 ± 0.8 |

| isomer | energy |
|---|---|
| CC=C=N[SiH](/C=N/O)OC | 0.0 |
| C/C=C\N1/C(=N/O)[SiH]1OC | 19.5 ± 0.7 |
| C/C=C\N1[C@@H](N=O)[Si@H]1OC | 32.1 ± 0.7 |
| C/C=C\[N-][SiH](C=[N+]=O)OC | 34.6 ± 2.1 |